Lowest calculated barriers found (gas phase, no zero-point energy; products apart)

From C[C@]1(S)SC[C@@H]2C[C@@]21C

| product | reaction energy (kcal/mol) | barrier (kcal/mol) | kind |
|---|---|---|---|
| CC(=S)[C@@]1(C)C[C@H]1CS | 16.8 ± 0.6 | 40.4 ± 0.7 |  |
| C=C1SC[C@@H]2C[C@]12C.S | 18.2 ± 0.7 | 51.6 ± 0.7 | loss of hydrogen sulfide |
| C[C@]12SCCC[C@@]1(C)S2 | -8.2 ± 0.6 | 58.2 ± 0.7 |  |
| C=C(S)[C@@]1(C)C[C@H]1CS | 20.6 ± 0.6 | 68.1 ± 2.1 |  |
| CC1(C)C=CSC1(C)S | -5.2 ± 0.6 | 83.0 ± 0.7 |  |

---

From CN[C@H]1C[Si@@H](C)C1=O

| product | reaction energy (kcal/mol) | barrier (kcal/mol) | kind |
|---|---|---|---|
| C[NH+]1[CH-]C[SiH](C)C1=O | 35.5 ± 0.6 | 37.3 ± 0.6 | [1,2] shift of a group |
| C/N=C/C(=O)[SiH](C)C | -11.0 ± 0.6 | 62.5 ± 0.6 |  |

---

From CC1=C(OCCl)CC1

| product | reaction energy (kcal/mol) | barrier (kcal/mol) | kind |
|---|---|---|---|
| C=C(C)C(=C)OCCl | -5.8 ± 0.6 | 37.0 ± 0.6 | ring opening |
| C=C=C(CC)OCCl | 11.7 ± 0.6 | 86.9 ± 2.1 |  |
| C=C.CC#COCCl | 46.6 ± 0.6 | 98.9 ± 2.1 | retro-[2+2] cycloaddition |